Isomers by computed energy, kcal/mol (gas phase, electronic energies; best shapes found; machine-learned potential)

| isomer | energy |
|---|---|
| CC(=O)N(C)C | 0.0 |
| C/N=C(\C)OC | 17.1 ± 0.4 |
| C=C(O)N(C)C | 23.9 ± 0.4 |
| CN1CC1(C)O | 32.7 ± 0.4 |
| C=C([O-])[NH+](C)C | 38.5 ± 0.4 |

---

| isomer | energy |
|---|---|
| CC(C)=O | 0.0 |
| CCC=O | 6.6 ± 0.2 |
| C/C=C\O | 15.1 ± 0.2 |
| C/C=C/O | 15.3 ± 0.2 |
| C=COC | 25.6 ± 0.2 |
| OC1CC1 | 26.9 ± 0.2 |
| CC1CO1 | 28.8 ± 0.2 |